Calculated relative energies of isomers, kJ/mol (gas phase, electronic energies; best shapes found; machine-learned potential, ±2 kJ/mol)

isomer,energy
O=CC(=O)/C=C/Br,0
O=CC1=CC(Br)O1,105
O/C=C1/C=C(Br)O1,141

---

isomer,energy
O=C1C[SiH2]COC1=O,0
O=C1OC[SiH]=CC1O,136
CC1(O)[SiH]=COC1=O,148
O=C1OC[SiH-]CC1=[OH+],185
O=C1C[SiH-]C[O+]=C1O,185
C=C1[OH+][SiH-]COC1=O,187

---

isomer,energy
CCC1=CCCC(F)N1,0
FC1CCCC2(CC2)N1,65
CC/C=C(CC)\N=C\F,85
C/C=C1/[CH-]CCC(F)[NH2+]1,293
CCC1=CC[CH-]C(F)[NH2+]1,337

---

isomer,energy
CC/C(C=O)=N\C,0
CC/C(C=O)=N/C,20
CCC1=CON1C,235